Calculated reactions and barriers (gas phase, no zero-point energy; reactants and products apart; closed-shell steps only; from a machine-learned potential)

CC1B(N)[O:2][CH2:1]1.CC1C[SiH2:3][CH2:4]1 → C[C@H]1B(N)[O:2][SiH2:3]C[C@H](C)[CH2:4][CH2:1]1 (two become one): broken C1–O2, Si3–C4; formed C1–C4, O2–Si3; barrier 56.2 ± 2.1 kcal/mol, ΔE -77.6 ± 0.8 kcal/mol

CC1B(N)[O:2][CH2:1]1.CC1C[SiH2:3]C1 → CC(B(N)[O:2][Si@@H:3]1C[C@@H](C)C1)[CH3:1] (two become one): broken C1–O2, Si3–H4; formed C1–H4, O2–Si3; barrier 57.2 ± 0.8 kcal/mol, ΔE -69.0 ± 0.8 kcal/mol

CC1C[SiH2:3][CH2:2]1.NB1OCC1[CH3:1] → CC(C[SiH2:3][CH2:1]C1COB1N)[CH3:2] (two become one): broken C1–H4, C2–Si3; formed C1–Si3, H4–C2; barrier 67.8 ± 0.8 kcal/mol, ΔE -24.9 ± 0.8 kcal/mol

CC1C[SiH2:4]C1.NB1O[CH2:3][CH:2]1[CH3:1] → CC1C[SiH2:4]C1.NB(O[CH3:3])[CH:2]=[CH2:1] (exchange): broken C1–H5, C2–C3, Si4–H6; formed C3–H6, H5–Si4; barrier 75.7 ± 2.1 kcal/mol, ΔE -0.4 ± 0.8 kcal/mol


CSCOC(=[O:1])[S:2][CH:3]=[NH:4] → CSCOC([OH:1])=[S:2].[CH:3]#[N:4] (loss of hydrogen cyanide): broken S2–C3, N4–H5; formed O1–H5; barrier 26.0 ± 0.6 kcal/mol, ΔE 17.1 ± 0.6 kcal/mol

CSCOC(=[O:1])[S:2][CH:3]=N → CSCOC([OH:1])=[S:2].[NH+]#[C-:3] (fragmentation): broken S2–C3, C3–H4; formed O1–H4; barrier 40.4 ± 0.6 kcal/mol, ΔE 32.4 ± 0.6 kcal/mol

C[S:1][CH2:2][O:3][C:4](=O)SC=N → C[S:1][C:4](=O)SC=N.[CH2:2]=[O:3] (loss of formaldehyde): broken S1–C2, O3–C4; formed S1–C4; barrier 55.5 ± 0.7 kcal/mol, ΔE 20.2 ± 0.6 kcal/mol

N=CS[C:2](OCS[CH3:1])=[O:3] → N=CS[C:2]1([OH:3])OCS[CH2:1]1 (rearrangement): broken C1–H4; formed C1–C2, O3–H4; barrier 82.1 ± 0.6 kcal/mol, ΔE 5.7 ± 0.6 kcal/mol

N=CS[C:3](=O)[O:2]CS[CH3:1] → N=CS[C:3](=O)[CH2:1]SC[OH:2] (rearrangement): broken C1–H4, O2–C3; formed C1–C3, O2–H4; barrier 90.2 ± 0.6 kcal/mol, ΔE 7.0 ± 0.6 kcal/mol

N=CSC([O:4][CH2:3][S:2][CH3:1])=[O:5] → N=CSC(=[O:4])[O:5][CH3:1].[S:2]=[CH2:3] (fragmentation): broken C1–S2, C3–O4; formed C1–O5; barrier 90.7 ± 0.7 kcal/mol, ΔE 26.2 ± 0.6 kcal/mol